Calculated reactions, lowest barriers found (gas phase, electronic energies; products apart)

reaction, reaction energy, barrier (kcal/mol)
C=C=C(C=C)OOC>>C=CC(=O)C=C.C=O  -70.3 ± 0.3  12.4 ± 0.3
C=C=C(C=C)OOC>>C=C1CC=C1OOC  -7.9 ± 0.3  33.3 ± 0.3
CC(Cl)(C/C=C/CN)SS>>CC(Cl)(C/C=C/CN)[SH]=S  19.3 ± 0.7  45.5 ± 0.7
CC(Cl)(C/C=C/CN)SS>>C/C(=C\C=C\CN)SS.Cl  13.2 ± 0.7  54.7 ± 0.7
CC(Cl)(C/C=C/CN)SS>>C=C(C/C=C/CN)SS.Cl  21.0 ± 0.7  57.0 ± 0.7
CC(Cl)(C/C=C/CN)SS>>CC(/C=C/CN)(CCl)SS  -0.3 ± 0.7  69.5 ± 0.7
CC(Cl)(C/C=C/CN)SS>>CC(Cl)(C/C=[C-]/C[NH3+])SS  68.9 ± 0.7  70.4 ± 0.7
C[C@H](C=O)[C@@H]1C=N1>>CC(C=O)CC#N  -45.2 ± 0.5  44.6 ± 2.1
C[C@H](C=O)[C@@H]1C=N1>>C/C(C=O)=C/C=N  -29.1 ± 0.5  44.9 ± 2.1
COC1=C(C)SCN1>>C=[NH+]/C(OC)=C(/C)[S-]  21.0 ± 0.6  30.3 ± 0.6
COC1=C(C)SCN1>>CC1(C)SCNC1=O  -37.9 ± 0.6  45.2 ± 2.1
COC1=C(C)SCN1>>CO[C-]1[NH+]=CSC1C  33.5 ± 0.6  63.8 ± 0.6
COC1=C(C)SCN1>>C[OH+]C1=C(C)SC[N-]1  67.5 ± 0.6  71.2 ± 0.6
COC1=C(C)SCN1>>C=NC(OC)C(C)=S  15.9 ± 0.6  73.2 ± 2.1